Substitution at oxygen, calculated barrier (gas phase, electronic energies; relative to separate molecules; closed-shell steps only; ±0.7 kcal/mol)

(barrier; kcal/mol)
- C=C=CS(C)=O.P → C=C=CSC.O=[PH3]: 52.7
- C#N.C=C=C[N+](=O)[O-] → C#[N+][O-].C=C=CN=O: 93.2
- C=C=C[N+](=O)[O-].CP(C)C → C=C=CN=O.CP(C)(C)=O: 32.3
- C=C=CCOC.C=[N+](C)[O-] → C=C=CC[O+](C)[O-].C=NC: 70.9
- C=C=CP(C)C.C=[N+](C)[O-] → C=C=CP(C)(C)=O.C=NC: 35.1